Lowest calculated barriers found (gas phase, electronic energies; relative to separate molecules; machine-learned potential, ±2 kJ/mol)

From C=CC(C)=N.O=[O+][O-]
- CC(=N)C1COOO1: reaction energy -224 kJ/mol   barrier 18 kJ/mol  ([3+2] cycloaddition)